Lowest calculated barriers found (electronic energies, gas phase; reactants and products apart; closed-shell steps only)

product, barrier, reaction energy (kcal/mol)

Reactions of C=Cc1ccc(C)cc1.Cl
Cc1ccc(C(C)Cl)cc1	32.0 ± 0.8	-18.0 ± 0.7
CC1=CC/C(=C\CCl)C=C1	39.0 ± 0.7	12.9 ± 0.7
Cc1ccc(CCCl)cc1	42.4 ± 0.7	-17.1 ± 0.7
C=CC1=CC=C(C)C(Cl)C1	43.9 ± 0.7	10.4 ± 0.7
C=CC1=CC=C(C)CC1Cl	44.8 ± 0.7	10.7 ± 0.7

Reactions of NC/C=C/c1ccc(C(F)(F)F)cc1
FC(F)(F)c1ccc(CC2CN2)cc1	74.0 ± 1.0	11.6 ± 1.0
FC(F)(F)C1=CC/C(=C\C2CN2)C=C1	87.2 ± 1.0	40.5 ± 1.0

Reactions of C=Cc1ccco1.c1cc[nH]c1
C1=C[C@@H]2CC=C3OC=C[C@@H]3[C@@H]2N1	38.0 ± 0.8	-0.5 ± 0.8
C1=CO/C(=C/Cc2cc[nH]c2)C1	50.4 ± 0.8	-5.1 ± 0.8
C1=CC(CCc2ccco2)C=N1	52.2 ± 0.8	-4.1 ± 0.8
C=C[C@@H]1OC=C[C@H]1[C@@H]1C=CN=C1	57.6 ± 0.8	15.8 ± 0.8
C=C=C1OC=C[C@@H]1[C@H]1CC=CN1	69.0 ± 0.8	34.4 ± 0.8
c1coc(CCn2cccc2)c1	69.2 ± 0.8	-18.5 ± 0.8

Reactions of BO.C=CC(N)=O
CC(BO)C(N)=O	11.7 ± 0.5	-34.8 ± 0.5
C=CC(N)OBO	11.9 ± 0.5	-33.9 ± 0.5
C/C=C(/N)OBO	12.6 ± 0.6	-41.1 ± 0.5
NC(=O)CCBO	17.4 ± 0.5	-38.4 ± 0.5
C=CC=O.NBO	20.1 ± 0.5	-22.8 ± 0.5
BOC/C=C(/N)O	29.2 ± 0.5	6.9 ± 0.5
C=CC(=O)NBO.[H][H]	31.7 ± 0.5	-25.0 ± 0.5
BOC(N)(O)C=C	33.5 ± 0.5	8.2 ± 0.5
C=C(BO)C(N)=O.[H][H]	38.0 ± 0.5	-5.9 ± 0.5
N/C(O)=C/CBO	46.3 ± 0.5	-12.1 ± 0.5
BOC(C)C(N)=O	52.4 ± 0.5	-17.3 ± 0.5

Reactions of C=Cc1ccc(Cl)cc1.CN
CNCCc1ccc(Cl)cc1	45.0 ± 0.8	-17.5 ± 0.8
CNC(C)c1ccc(Cl)cc1	51.9 ± 0.8	-19.4 ± 0.8
C=C[C@@H]1C=CC(Cl)=C[C@H]1NC	65.4 ± 0.8	19.0 ± 0.8
C=CC1(NC)C=CC(Cl)=CC1	68.2 ± 0.8	18.2 ± 0.8
C/C=C1\C=CC(Cl)=CC1NC	74.9 ± 0.9	12.1 ± 0.8

Reactions of NCC([SiH3])Cc1ccc(C(F)(F)F)cc1
C=N.FC(F)(F)c1ccc(CC[SiH3])cc1	103.3 ± 1.1	21.3 ± 1.1

Reactions of C=CC1CCC1.C=COC
COC(C)CC=C1CCC1	39.8 ± 0.4	-22.9 ± 0.4
COCCCC=C1CCC1	43.6 ± 0.4	-20.2 ± 0.4
COC1CC/C=C/CCC1	60.8 ± 2.0	-29.5 ± 0.4
CC(CCC=O)C1CCC1	70.8 ± 2.0	-42.4 ± 0.4
CO[C@@H]1CCC[C@@H]2C[C@H]2C1	82.0 ± 2.0	-26.8 ± 0.4
C=C(OC)C(C)C1CCC1	95.5 ± 0.4	-28.4 ± 0.4

Reactions of C=Cc1ccc(OC)cc1
COC1C=CC2(C=C1)C=C2	118.0 ± 0.7	70.1 ± 0.4